Lowest calculated barriers found (gas phase, electronic energies; relative to separate molecules; products apart, ions in contact; machine-learned potential)

reactant: CSC(=O)CCCl.O=[O+][O-]
product: C[S+]=O.O=C(CCCl)O[O-]
reaction energy: -175 ± 9 kJ/mol
barrier: 57 ± 3 kJ/mol

reactant: CSC(=O)CCCl.O=[O+][O-]
product: O=C(CCCl)SCOOO
reaction energy: -177 ± 3 kJ/mol
barrier: 103 ± 9 kJ/mol

reactant: CSC(=O)CCCl.O=[O+][O-]
product: CSC(=O)CC(Cl)OOO
reaction energy: -193 ± 3 kJ/mol
barrier: 112 ± 9 kJ/mol

---

reactant: CNC.CSC(=O)Cc1ccc(F)cc1
product: CN(C)C(=O)Cc1ccc(F)cc1.CS
reaction energy: -21 ± 4 kJ/mol
barrier: 121 ± 4 kJ/mol